Easiest reactions found, calculated (gas phase, no zero-point energy; reactants and products apart; closed-shell steps only; machine-learned potential)

Start: C/C=C(\C)C[S+]1[BH2-]N1C
  BN(C)SC/C(C)=C/C   barrier 14 ± 1 kcal/mol   energy change -15 ± 1 kcal/mol  (ring opening)
  B=NC.C/C=C(\C)CS   barrier 52 ± 2 kcal/mol   energy change -6 ± 1 kcal/mol
  CC1CC1C[S+]1[BH2-]N1C   barrier 78 ± 2 kcal/mol   energy change 8 ± 1 kcal/mol

---

Start: C[C@H]1C[C@@]12CC=C2Cl
  C=C/C(Cl)=C1/CC1C   barrier 41 ± 1 kcal/mol   energy change -1 ± 1 kcal/mol  (ring opening)
  C=CCC1=C(Cl)CC1   barrier 51 ± 1 kcal/mol   energy change -8 ± 1 kcal/mol
  CC(C)C1=CC=C1Cl   barrier 71 ± 1 kcal/mol   energy change 26 ± 1 kcal/mol
  CCCC1=CC=C1Cl   barrier 71 ± 1 kcal/mol   energy change 27 ± 1 kcal/mol
  C=CC1(C)CC=C1Cl   barrier 75 ± 2 kcal/mol   energy change -7 ± 1 kcal/mol

---

Start: CC(C)C(N)F
  CC(C)C=N.F   barrier 43 ± 1 kcal/mol   energy change 17 ± 1 kcal/mol  (loss of hydrogen fluoride)
  CC(C)=CN.F   barrier 47 ± 1 kcal/mol   energy change 18 ± 1 kcal/mol  (loss of hydrogen fluoride)
  CC(C)=CF.N   barrier 83 ± 1 kcal/mol   energy change 23 ± 1 kcal/mol  (loss of ammonia)
  C.C=CC(N)F   barrier 99 ± 2 kcal/mol   energy change 24 ± 1 kcal/mol  (loss of methane)
  CC(C)C(=N)F.[H][H]   barrier 103 ± 1 kcal/mol   energy change 28 ± 1 kcal/mol  (loss of hydrogen)

---

Start: C#CC1=CNC1C(=O)C=C
  C#C/C(C=N)=C/C(=O)C=C   barrier 31 ± 1 kcal/mol   energy change -13 ± 1 kcal/mol  (ring opening)
  C#C/C(C=N)=C\C(=O)C=C   barrier 39 ± 1 kcal/mol   energy change -14 ± 1 kcal/mol  (ring opening)
  C=C/C1=C\NC=C=C=CO1   barrier 51 ± 1 kcal/mol   energy change 36 ± 1 kcal/mol  ([3,3] sigmatropic shift)
  O=C1[C@H]2N[C@H]3C[C@@H]1C=C=C23   barrier 55 ± 2 kcal/mol   energy change 13 ± 1 kcal/mol
  C=C1C=C=C2CNC2C1=O   barrier 75 ± 1 kcal/mol   energy change 9 ± 1 kcal/mol

---

Start: CC(C)(S)C(O)F
  CC(C)(S)C=O.F   barrier 42 ± 1 kcal/mol   energy change 11 ± 1 kcal/mol  (loss of hydrogen fluoride)
  CC1(C)SC1F.O   barrier 66 ± 1 kcal/mol   energy change 19 ± 1 kcal/mol  (loss of water)
  C=C(C)C(O)F.S   barrier 72 ± 1 kcal/mol   energy change 23 ± 1 kcal/mol  (loss of hydrogen sulfide)
  CC(C)S.O=CF   barrier 88 ± 1 kcal/mol   energy change 11 ± 1 kcal/mol
  CC(C)(S)C(=O)F.[H][H]   barrier 89 ± 1 kcal/mol   energy change 18 ± 1 kcal/mol  (loss of hydrogen)

---

Start: CC(C)SC(O)CN
  CC(C)S.NCC=O   barrier 48 ± 1 kcal/mol   energy change 14 ± 1 kcal/mol
  CC(C)S[C-](O)C[NH3+]   barrier 67 ± 1 kcal/mol   energy change 62 ± 1 kcal/mol  ([1,3] hydrogen shift)
  CC(C)O.NCC=S   barrier 72 ± 1 kcal/mol   energy change 23 ± 1 kcal/mol
  CC(C)S/C=C/N.O   barrier 79 ± 1 kcal/mol   energy change 9 ± 1 kcal/mol  (loss of water)

---

Start: CC[C@H](SC)[C@](C)(N)O
  CCC(SC)C(C)=O.N   barrier 40 ± 1 kcal/mol   energy change 6 ± 1 kcal/mol  (loss of ammonia)
  C=C(N)C(CC)SC.O   barrier 54 ± 1 kcal/mol   energy change 14 ± 1 kcal/mol  (loss of water)
  CC/C(SC)=C(/C)N.O   barrier 56 ± 1 kcal/mol   energy change 12 ± 1 kcal/mol  (loss of water)
  C=C(O)C(CC)SC.N   barrier 76 ± 1 kcal/mol   energy change 16 ± 1 kcal/mol  (loss of ammonia)

---

Start: C=C(Cl)C(N)(N)O/C(C)=C/C
  C=C(Cl)C(=N)N.CCC(C)=O   barrier 24 ± 1 kcal/mol   energy change -7 ± 1 kcal/mol
  CC(=O)C(C)CC(Cl)=C(N)N   barrier 25 ± 1 kcal/mol   energy change -28 ± 1 kcal/mol  ([3,3] sigmatropic shift)
  C=C(Cl)C(=N)O/C(C)=C/C.N   barrier 55 ± 1 kcal/mol   energy change 6 ± 1 kcal/mol  (loss of ammonia)

---

Start: CP/C=C/CO.F/C=C1\OC1F
  CP/C=C/CO[C@]1(CF)O[C@@H]1F   barrier 53 ± 1 kcal/mol   energy change -34 ± 1 kcal/mol  (addition)
  CP(/C=C/CO)[C@]1(CF)O[C@@H]1F   barrier 64 ± 2 kcal/mol   energy change -42 ± 1 kcal/mol  (addition)

---

Start: N[C@H]1CCO[C@@]1(F)CO
  F.NC1CCO/C1=C\O   barrier 55 ± 1 kcal/mol   energy change 20 ± 1 kcal/mol  (loss of hydrogen fluoride)
  N[C@H]1CCOC[C@@]1(O)F   barrier 78 ± 1 kcal/mol   energy change -2 ± 1 kcal/mol
  NC(CCF)C(=O)CO   barrier 82 ± 1 kcal/mol   energy change 7 ± 1 kcal/mol
  C=C[C@H](N)[C@](O)(F)CO   barrier 86 ± 1 kcal/mol   energy change 9 ± 1 kcal/mol
  NC(CCO)/C(F)=C\O   barrier 87 ± 1 kcal/mol   energy change 21 ± 1 kcal/mol
  N/C(CCO)=C(\F)CO   barrier 99 ± 1 kcal/mol   energy change 16 ± 1 kcal/mol
  C=O.N[C@H]1CCO[C@@H]1F   barrier 105 ± 1 kcal/mol   energy change 25 ± 1 kcal/mol  (loss of formaldehyde)

---

Start: C=C(NN)C(C)(CO)CO
  C/C(=N/N)C(C)(CO)CO   barrier 61 ± 1 kcal/mol   energy change -4 ± 1 kcal/mol  ([1,3] hydrogen shift)
  C=C(NN)C(C)CO.C=O   barrier 95 ± 1 kcal/mol   energy change 19 ± 1 kcal/mol  (loss of formaldehyde)
  C=C=NN.CC(CO)CO   barrier 104 ± 2 kcal/mol   energy change 30 ± 1 kcal/mol

---

Start: CNC(F)(Cl)N=C(C)C
  C/N=C(/F)N=C(C)C.Cl   barrier 14 ± 1 kcal/mol   energy change 11 ± 1 kcal/mol  (loss of hydrogen chloride)
  C=C(C)/N=C(\F)NC.Cl   barrier 21 ± 1 kcal/mol   energy change 11 ± 1 kcal/mol  (loss of hydrogen chloride)
  C/N=C(/Cl)N=C(C)C.F   barrier 35 ± 1 kcal/mol   energy change 11 ± 1 kcal/mol  (loss of hydrogen fluoride)
  C/N=C(\Cl)N=C(C)C.F   barrier 48 ± 1 kcal/mol   energy change 9 ± 1 kcal/mol  (loss of hydrogen fluoride)
  C=N.CC(C)/N=C(\F)Cl   barrier 50 ± 1 kcal/mol   energy change 27 ± 1 kcal/mol
  C=C(C)NC(F)(Cl)NC   barrier 68 ± 1 kcal/mol   energy change 5 ± 1 kcal/mol  ([1,3] hydrogen shift)